Calculated reactions (gas phase, no zero-point energy; relative to separate molecules; closed-shell steps only; from a machine-learned potential, ±3 kJ/mol)

OC1NC([OH:1])=C1C(F)=[S:2]>>OC1NC(=[O:1])/C1=C(/F)[SH:2]
broken O1–H3; formed S2–H3
Ea = 17 kJ/mol

OC1=C(C(F)=S)[CH:1](O)[NH:2]1>>OC(/C(C(F)=S)=[CH:1]/O)=[NH:2]
broken C1–N2
Ea = 54 kJ/mol

OC1=C(C(F)=S)[CH:1]([OH:2])[NH:3]1>>O/C(=C(\C(F)=S)[CH:1]=[O:2])[NH2:3]
broken C1–N3, O2–H4; formed N3–H4
Ea = 91 kJ/mol


CC(ON)(OON)[N:2]([CH3:1])[OH:3]>>CC(ON)(OON)[N:2]=[CH2:1].[OH2:3]
broken C1–H4, N2–O3; formed O3–H4
Ea = 275 kJ/mol


C[C:2](CC1CC[NH:3]O1)=[CH2:1]>>C[C:2]1([CH3:1])CC2CC[N:3]1O2
broken N3–H4; formed C1–H4, C2–N3
Ea = 253 kJ/mol

CC(=[CH2:1])[CH2:2][CH:3]1ONC[CH2:4]1>>C1NO[CH:3]=[CH:4]1.CC([CH3:1])=[CH2:2]
broken C2–C3, C4–H5; formed C1–H5
Ea = 255 kJ/mol

C=C(C)C[CH:1]1[CH2:2]CN[O:3]1>>C=C(C)C/[CH:1]=[CH:2]\CN[OH:3]
broken C1–O3, C2–H4; formed O3–H4
Ea = 349 kJ/mol

C[C:2](CC1C[CH2:3]NO1)=[CH2:1]>>C[C:2]1([CH3:1])C[C@@H]2C[C@H:3]1NO2
broken C3–H4; formed C1–H4, C2–C3
Ea = 383 kJ/mol

C[C:2](CC1CC[NH:3]O1)=[CH2:1]>>C[C@H:2]1C[C@@H]2CC[N:3](O2)[CH2:1]1
broken N3–H4; formed C1–N3, C2–H4
Ea = 389 kJ/mol


C(/N[NH2:1])=C1/CN1.S=[C:2]1SNC1Cl>>[S-][C@:2]1([NH2+:1]N/C=C2\CN2)SN[C@H]1Cl
formed N1–C2
Ea = 32 kJ/mol

ClC1NS[C:4]1=[S:3].N[NH:1]/C=[C:2]1\CN1>>N/[N:1]=C/[C@:2]1([S:3][C@@H:4]2SN[C@H]2Cl)CN1
broken N1–H5; formed C2–S3, H5–C4
Ea = 40 kJ/mol

ClC1NS[C:4]1=[S:3].NN/[CH:1]=C1\C[NH:2]1>>NN[C@H:1](C1=[N:2]C1)[C@:4]1([SH:3])SN[C@H]1Cl
broken N2–H5; formed C1–C4, H5–S3
Ea = 85 kJ/mol